Loss of hydrogen fluoride, calculated barrier and reaction energy (electronic energies, gas phase; products apart; closed-shell steps only; ±0.6 kcal/mol)

barrier, reaction energy in kcal/mol
CN/C(N)=C(/C)C(F)NC>>C/N=C/C(C)=C(/N)NC.F  25  +2
CCC(F)(CN)NC>>C/C=C(\CN)NC.F  39  +19
CCC(F)(CN)NC>>CC/C(CN)=N\C.F  39  +15
C[C@H]1N[C@@H](C)S[C@@]1(C)F>>C/C=N/C(C)C(C)=S.F  43  +27
CO[C@H](C)[C@@](O)(F)CBr>>COC(C)C(=O)CBr.F  45  +13
C=CCC(C)(F)CN=C>>C=CCC(=C)CN=C.F  58  +19
CC(F)(CO)CO>>C/C(=C\O)CO.F  58  +15
CO[C@H](C)[C@@](O)(F)CBr>>CO/C(C)=C(/O)CBr.F  59  +19
C=CCC(C)(F)CN=C>>C=C/C=C(\C)CN=C.F  59  +14
C[C@H](F)[C@H](Br)[C@@H]1O[C@H]1C>>C=C[C@H](Br)[C@@H]1O[C@H]1C.F  62  +16
CC(O)/C(OCCl)=C(/F)P>>CC(O)C(=C=P)OCCl.F  62  +17
CP(F)#[N+]/N=C(\[O-])C(=O)F>>C=P/N=N/C(=O)C(=O)F.F  70  +45
CCC(F)(CN)NC>>CC/C(=C\N)NC.F  75  +18
CC[C@]1(C)[C@@H](F)[C@@H]1S>>CCC1(C)C=C1S.F  77  +32
C[C@H]1N[C@@H](Br)[C@H](C)[C@@]1(C)F>>C[C@H]1[C@H](Br)N2[C@H](C)[C@]12C.F  85  +47